Lowest calculated barriers found (gas phase, no zero-point energy; products apart; closed-shell steps only; from a machine-learned potential)

C/C(Cl)=C(\PO)C(C)Br
* Br.C=C/C(PO)=C(/C)Cl, reaction energy 84 ± 3 kJ/mol   barrier 168 ± 3 kJ/mol  (loss of hydrogen bromide)
* C[C@H](Br)/C(=P\O)[C@@H](C)Cl, reaction energy -16 ± 3 kJ/mol   barrier 191 ± 3 kJ/mol  ([1,3] hydrogen shift)
* C=C(Cl)C(=P)C(C)Br.O, reaction energy 135 ± 3 kJ/mol   barrier 230 ± 3 kJ/mol  (loss of water)
* C/C(Cl)=C/C(C)Br.O=P, reaction energy 107 ± 3 kJ/mol   barrier 267 ± 3 kJ/mol
* C=C=C(PO)C(C)Br.Cl, reaction energy 123 ± 3 kJ/mol   barrier 289 ± 3 kJ/mol  (loss of hydrogen chloride)

* * *

C[C@@]1(S)C[Si@H]1O
* CC(C)(S)[SiH]=O, reaction energy 11 ± 2 kJ/mol   barrier 220 ± 2 kJ/mol
* CC1(C)S[SiH]1O, reaction energy -138 ± 2 kJ/mol   barrier 239 ± 2 kJ/mol
* CC(=S)[SiH](C)O, reaction energy -107 ± 2 kJ/mol   barrier 243 ± 2 kJ/mol

* * *

C/C(Cl)=C/C(=O)O
* C=C(Cl)C=C(O)O, reaction energy 86 ± 2 kJ/mol   barrier 298 ± 2 kJ/mol  ([1,5] hydrogen shift)
* CC(Cl)=C=C(O)O, reaction energy 171 ± 2 kJ/mol   barrier 300 ± 2 kJ/mol  ([1,3] hydrogen shift)
* C=C=CC(=O)O.Cl, reaction energy 126 ± 2 kJ/mol   barrier 321 ± 2 kJ/mol  (loss of hydrogen chloride)

* * *

CO/C=C(/SC)C(S)CO
* C=O.COC/C(=C/S)SC, reaction energy 93 ± 3 kJ/mol   barrier 218 ± 3 kJ/mol  (loss of formaldehyde)
* C=O.COC/C(=C\S)SC, reaction energy 101 ± 3 kJ/mol   barrier 223 ± 3 kJ/mol  (loss of formaldehyde)
* CO[C@@H]1OC[C@@H](S)[C@@H]1SC, reaction energy -46 ± 3 kJ/mol   barrier 275 ± 3 kJ/mol
* C=C(S)/C(=C\OC)SC.O, reaction energy 45 ± 3 kJ/mol   barrier 294 ± 3 kJ/mol  (loss of water)
* CO.CO/C=C(\C=S)SC, reaction energy 92 ± 3 kJ/mol   barrier 311 ± 9 kJ/mol  (loss of methanol)
* C=O.CO/C=C(\CS)SC, reaction energy 89 ± 3 kJ/mol   barrier 386 ± 3 kJ/mol  (loss of formaldehyde)

* * *

C/C(O)=C/CCC=N
* C=CNC(C)(O)C=C, reaction energy 26 ± 2 kJ/mol   barrier 196 ± 2 kJ/mol  ([3,3] sigmatropic shift)
* CC(=O)CCCC=N, reaction energy -51 ± 2 kJ/mol   barrier 259 ± 2 kJ/mol  ([1,3] hydrogen shift)
* C=CC(C)=O.CC=N, reaction energy 48 ± 2 kJ/mol   barrier 262 ± 2 kJ/mol
* C/C(O)=C/C/C=C/N, reaction energy -2 ± 2 kJ/mol   barrier 286 ± 2 kJ/mol  ([1,3] hydrogen shift)
* C=C=CCCC=N.O, reaction energy 125 ± 2 kJ/mol   barrier 345 ± 2 kJ/mol  (loss of water)
* C.N=CCCC=C=O, reaction energy 69 ± 2 kJ/mol   barrier 379 ± 2 kJ/mol  (loss of methane)
* C[C@@H](O)[C@@H]1CCC1=N, reaction energy 7 ± 2 kJ/mol   barrier 429 ± 3 kJ/mol

* * *

NOC#CCC1=CCCC1
* NO/C=C1\CC12C=CCC2, reaction energy -23 ± 3 kJ/mol   barrier 217 ± 3 kJ/mol
* NO[C]/C=C\C1=CCCC1, reaction energy 43 ± 3 kJ/mol   barrier 257 ± 3 kJ/mol  ([1,2] hydrogen shift)

* * *

CC[C@@](C)(Cl)[C@](F)(Br)N(C)C
* C=C(CC)C(F)(Br)N(C)C.Cl, reaction energy 69 ± 3 kJ/mol   barrier 249 ± 3 kJ/mol  (loss of hydrogen chloride)
* C/C=C(/C)C(F)(Br)N(C)C.Cl, reaction energy 74 ± 3 kJ/mol   barrier 265 ± 3 kJ/mol  (loss of hydrogen chloride)
* CCC(Cl)(CC)C(F)(Br)NC, reaction energy -19 ± 3 kJ/mol   barrier 471 ± 3 kJ/mol

* * *

C[C@@H]1C[C@](F)(/C=C\S)NN1
* CC1C/C(=C/C=S)NN1.F, reaction energy -6 ± 3 kJ/mol   barrier 67 ± 3 kJ/mol  (loss of hydrogen fluoride)
* CC1C/C(=C\C=S)NN1.F, reaction energy 23 ± 3 kJ/mol   barrier 72 ± 3 kJ/mol  (loss of hydrogen fluoride)
* CC1CC(=C=CS)NN1.F, reaction energy 120 ± 3 kJ/mol   barrier 186 ± 3 kJ/mol  (loss of hydrogen fluoride)
* C[C@@H]1C[C@](F)(CC=S)NN1, reaction energy -5 ± 3 kJ/mol   barrier 189 ± 3 kJ/mol  ([1,3] hydrogen shift)
* CC(C)NN/C(F)=C/C=S, reaction energy 39 ± 3 kJ/mol   barrier 264 ± 3 kJ/mol
* C=CCC(F)(/C=C\S)NN, reaction energy 68 ± 3 kJ/mol   barrier 299 ± 3 kJ/mol